Loss of carbon monoxide: 7 computed examples (electronic energies, gas phase; products apart; closed-shell steps only; from a machine-learned potential, ±2 kJ/mol)

barrier, reaction energy in kJ/mol
- CC1CN1COC(O)=C=O → CC1CN1COC=O.[C-]#[O+]: 275, -157
- CC(CN)C(=S)COC=O → CC(CN)C(=S)CO.[C-]#[O+]: 306, +46
- C/C=C(\C=N)CC=O → C=C(C=N)CC.[C-]#[O+]: 203, +1
- C[C@@H]1OC(=O)[C@@H]1N → C[C@@H]1O[C@@H]1N.[C-]#[O+]: 247, +102
- CC=C=C(C)N(C=O)O[SiH2]C → CC=C=C(C)N(O)[SiH2]C.[C-]#[O+]: 247, +87
- CCPC(=O)Br → CCPBr.[C-]#[O+]: 147, -26
- CC(=O)C(=C=O)C=N → CC(=O)C=C=N.[C-]#[O+]: 325, +47